Computed reactions, easiest found (electronic energies, gas phase; reactants and products apart)

reactant: C1=CCC=C1.COC(=O)CC=N
product: COC(=O)/C=C/NC1C=CCC1
reaction energy: -20.6 ± 0.8 kcal/mol
barrier: 31.1 ± 0.9 kcal/mol

reactant: C1=CCC=C1.COC(=O)CC=N
product: CO/C(=C/C=N)OC1C=CCC1
reaction energy: 9.0 ± 0.8 kcal/mol
barrier: 38.2 ± 0.9 kcal/mol

reactant: C1=CCC=C1.COC(=O)CC=N
product: N=CCC(=O)OCC1C=CCC1
reaction energy: -20.8 ± 0.8 kcal/mol
barrier: 59.2 ± 0.9 kcal/mol

reactant: C1=CCC=C1.COC(=O)CC=N
product: COC(=O)C[C@H](N)[C@@H]1C=C=CC1
reaction energy: 44.1 ± 2.2 kcal/mol
barrier: 81.2 ± 1.0 kcal/mol

reactant: C1=CCC=C1.COC(=O)CC=N
product: COC(=O)CCNC1C=C=CC1
reaction energy: 51.2 ± 2.2 kcal/mol
barrier: 96.3 ± 0.8 kcal/mol

* * *

reactant: CC1=C(C)ON1.FC1=CNNC1
product: CC1=NO[C@]1(C)[C@H]1NNC[C@@H]1F
reaction energy: -47.8 ± 0.9 kcal/mol
barrier: 24.6 ± 0.8 kcal/mol

reactant: CC1=C(C)ON1.FC1=CNNC1
product: C=C1NOC1(C)C1(F)CNNC1
reaction energy: -32.5 ± 0.8 kcal/mol
barrier: 40.9 ± 0.8 kcal/mol

reactant: CC1=C(C)ON1.FC1=CNNC1
product: C[C@H]1ON[C@]1(C)N1CC(F)=CN1
reaction energy: -23.2 ± 0.8 kcal/mol
barrier: 60.5 ± 0.9 kcal/mol

reactant: CC1=C(C)ON1.FC1=CNNC1
product: CC1=C(CC2(F)CNNC2)ON1
reaction energy: -30.8 ± 0.8 kcal/mol
barrier: 82.9 ± 0.9 kcal/mol

* * *

reactant: CC/C(C)=C/OSO
product: CCC(C)C1OS1=O
reaction energy: -6.0 ± 0.6 kcal/mol
barrier: 31.9 ± 0.6 kcal/mol

reactant: CC/C(C)=C/OSO
product: C=C(C=O)CC.OS
reaction energy: 6.5 ± 0.6 kcal/mol
barrier: 37.7 ± 2.1 kcal/mol

* * *

reactant: N=CCB(O)O.O=[O+][O-]
product: OB(O)CC1NOOO1
reaction energy: -18.9 ± 0.6 kcal/mol
barrier: 14.4 ± 0.7 kcal/mol

reactant: N=CCB(O)O.O=[O+][O-]
product: N=C(CB(O)O)OOO
reaction energy: -54.0 ± 0.6 kcal/mol
barrier: 22.0 ± 2.1 kcal/mol

reactant: N=CCB(O)O.O=[O+][O-]
product: N=CC(OOO)B(O)O
reaction energy: -37.1 ± 0.6 kcal/mol
barrier: 25.1 ± 2.1 kcal/mol

* * *

reactant: CC(=N)S
product: CC(N)=S
reaction energy: -10.1 ± 0.3 kcal/mol
barrier: 28.1 ± 0.3 kcal/mol

reactant: CC(=N)S
product: C.N=C=S
reaction energy: 3.4 ± 0.3 kcal/mol
barrier: 81.7 ± 0.3 kcal/mol

reactant: CC(=N)S
product: C.N#CS
reaction energy: 11.8 ± 0.3 kcal/mol
barrier: 102.8 ± 0.3 kcal/mol

* * *

reactant: CO/C=C/NO.N#C/C=N/O
product: CO[C@H](CNO)[C@H](C#N)N=O
reaction energy: -8.5 ± 0.8 kcal/mol
barrier: 36.5 ± 0.8 kcal/mol